Loss of butadiene: 5 computed examples (gas phase, electronic energies; products apart; closed-shell steps only; ±2 kJ/mol)

reaction energy in kJ/mol
C=CCCN(C)C=C | C/C=N/C.C=CC=C | 47
C=CCCN(C)/C=C/CN | C/N=C/CCN.C=CC=C | 48
C=CCCN(C)C=C | C/C=N\C.C=CC=C | 62
C=CCCN(C)/C=C/S(C)=O | C/N=C\CS(C)=O.C=CC=C | 82
C=CCCN(C)C=C | C=CC=C.C=CNC | 66